Calculated reactions (gas phase, electronic energies; products apart; closed-shell steps only; ±0.6 kcal/mol)

reactant: O=[C:3](Cl)[O:2]C(=S)C[NH2:1]
product: O=[C:3](Cl)[NH:1]CC(=S)[OH:2]
bonds: broken N1–H4, O2–C3; formed N1–C3, O2–H4
reaction energy: -22 kcal/mol
barrier: 21 kcal/mol

reactant: NC[C:1](=S)[O:2][C:3](=O)[Cl:4]
product: NC[C:1](=S)[Cl:4].O=[C:3]=[O:2]
bonds: broken C1–O2, C3–Cl4; formed C1–Cl4
reaction energy: -19 kcal/mol
barrier: 33 kcal/mol

reactant: N[CH2:1][C:2](=S)[O:3]C(Cl)=[O:4]
product: ClC(=[O:3])[OH:4].N[CH:1]=[C:2]=S
bonds: broken C1–H5, C2–O3; formed O4–H5
reaction energy: 20 kcal/mol
barrier: 42 kcal/mol

reactant: N[CH2:1]C(OC(=O)Cl)=[S:2]
product: N/[CH:1]=C(\OC(=O)Cl)[SH:2]
bonds: broken C1–H3; formed S2–H3
reaction energy: -3 kcal/mol
barrier: 57 kcal/mol

reactant: CO[C:2](F)([CH2:1]C)[F:3]
product: CO/[C:2](F)=[CH:1]/C.[FH:3]
bonds: broken C1–H4, C2–F3; formed F3–H4
reaction energy: 29 kcal/mol
barrier: 60 kcal/mol

reactant: CC[C:1](F)([F:2])[O:3][CH3:4]
product: CC[C:1](F)=[O:3].[F:2][CH3:4]
bonds: broken C1–F2, O3–C4; formed F2–C4
reaction energy: 8 kcal/mol
barrier: 77 kcal/mol

reactant: CC[C:1](F)(O[CH3:3])[F:2]
product: CC[C:1]1(F)O[CH2:3]1.[FH:2]
bonds: broken C1–F2, C3–H4; formed C1–C3, F2–H4
reaction energy: 30 kcal/mol
barrier: 84 kcal/mol

reactant: C[CH2:1][C:2](F)(F)[O:3]C
product: C[CH:1]=[C:2](F)F.C[OH:3]
bonds: broken C1–H4, C2–O3; formed O3–H4
reaction energy: 37 kcal/mol
barrier: 86 kcal/mol

reactant: CO[C:3](F)([CH2:2][CH3:1])[F:4]
product: CO[C:3](F)([CH3:1])[CH2:2][F:4]
bonds: broken C1–C2, C3–F4; formed C1–C3, C2–F4
reaction energy: 14 kcal/mol
barrier: 103 kcal/mol

reactant: CO[C:3](F)([CH2:2][CH3:1])[F:4]
product: CO[C:3](F)=[CH2:2].[CH3:1][F:4]
bonds: broken C1–C2, C3–F4; formed C1–F4
reaction energy: 43 kcal/mol
barrier: 116 kcal/mol

reactant: CC1CNCC([O:3][CH2:2][CH3:1])=[CH:4]1
product: CC1CNCC(=[O:3])[CH2:4]1.[CH2:1]=[CH2:2]
bonds: broken C1–H5, C2–O3; formed C4–H5
reaction energy: 9 kcal/mol
barrier: 48 kcal/mol

reactant: CCOC1=[CH:1]C(C)[CH2:2][NH:3][CH2:4]1
product: CCOC([CH2:1]C(C)[CH:2]=[NH:3])=[CH2:4]
bonds: broken C2–H5, N3–C4; formed C1–H5
reaction energy: 9 kcal/mol
barrier: 83 kcal/mol

reactant: CC[C@H](F)[C@@:2]([SiH3])([O:1]CC)[OH:3]
product: CCC(F)[C:2]([SiH3])=[O:3].CC[OH:1]
bonds: broken O1–C2, O3–H4; formed O1–H4
reaction energy: 11 kcal/mol
barrier: 43 kcal/mol

reactant: CC[C@H](F)[C@:2](O)([O:1]CC)[SiH3:3]
product: CCC(F)[C:2](O)=[SiH2:3].CC[OH:1]
bonds: broken O1–C2, Si3–H4; formed O1–H4
reaction energy: 36 kcal/mol
barrier: 61 kcal/mol

reactant: CCO[C@:1]([C@@H](F)CC)([OH:2])[SiH3:3]
product: CCO[C:1](C(F)CC)=[SiH2:3].[OH2:2]
bonds: broken C1–O2, Si3–H4; formed O2–H4
reaction energy: 31 kcal/mol
barrier: 66 kcal/mol

reactant: CC[C@H](F)[C@@](O)([SiH3])[O:3][CH2:2][CH3:1]
product: CCC(F)C(O)([SiH3])[OH:3].[CH2:1]=[CH2:2]
bonds: broken C1–H4, C2–O3; formed O3–H4
reaction energy: 16 kcal/mol
barrier: 69 kcal/mol